Calculated barriers for different R in [R]c1ccco1 with silane (addition) (gas phase, no zero-point energy; relative to separate molecules; lowest routes found; machine-learned potential, ±0.7 kcal/mol)

R = 2-furyl: [SiH4].c1coc(-c2ccco2)c1 → [SiH3]C1(c2ccco2)C=CCO1

R,barrier / kcal/mol,reaction energy / kcal/mol
methoxy,36.1,-8.4
mercapto,36.7,-8.9
hydroxymethyl,37.0,-7.2
bromo,37.3,-16.1
ethyl,37.8,-4.2
2-oxopropyl,38.1,-5.0
benzyl,38.2,-4.8
tert-butyl,38.3,-3.1
4-aminophenyl,38.5,-1.4
trifluoromethyl,38.5,-9.2
acetyl,38.5,-4.3
cyanomethyl,38.5,-6.5
methylthio,38.5,-8.0
cyclobutyl,38.6,-4.9
fluoromethyl,38.6,-5.7
2-furyl,38.8,-2.3
carboxy,38.9,-4.0
methoxycarbonyl,38.9,-4.1
phenoxy,39.2,-9.9
dihydroxyboryl,41.9,-2.4